Calculated barriers for different R in [R]NC(=S)NN ([1,3] hydrogen shift) (electronic energies, gas phase; closed-shell steps only; lowest routes found; from a machine-learned potential, ±0.4 kcal/mol)

R = tert-butyl: CC(C)(C)NC(=S)NN → CC(C)(C)N/C(S)=N\N

| R | barrier relative to R = H (kcal/mol) | reaction energy (kcal/mol) |
|---|---|---|
| tert-butyl | -1.4 | 14.9 |
| H | 0.0 | 12.0 |
| silyl | 1.5 | 15.2 |
| propynyl | 2.9 | 13.6 |
| fluoro | 6.6 | 13.3 |
(R = H: 34.9 kcal/mol)